Calculated barriers for different R in [R]C#C with water (addition) (gas phase, no zero-point energy; relative to separate molecules; lowest routes found)

R = vinyl: C#CC=C.O → C=CC(=C)O

| R | barrier (kJ/mol) | reaction energy (kJ/mol) |
|---|---|---|
| methoxycarbonyl | 201 ± 1 | -159 ± 1 |
| chloro | 206 ± 1 | -155 ± 1 |
| vinyl | 218 ± 1 | -131 ± 1 |
| tert-butyl | 221 ± 1 | -124 ± 1 |
| phenyl | 223 ± 2 | -122 ± 2 |
| ethyl | 224 ± 1 | -126 ± 1 |
| 4-fluorophenyl | 224 ± 3 | -123 ± 3 |